Calculated reactions, lowest barriers found (gas phase, no zero-point energy; relative to separate molecules; machine-learned potential, ±0.6 kcal/mol)

{
  "reactant": "CCC=C=N.N1=NON1",
  "reactions_kcal_mol": [
    {
      "product": "CCCC(=N)N1N=NO1",
      "reaction_energy": -35.6,
      "barrier": 16.5,
      "type": "addition"
    },
    {
      "product": "CCC(C#N)N1NNO1",
      "reaction_energy": -11.3,
      "barrier": 27.6,
      "type": "addition"
    }
  ]
}